Computed reactant, transition state and product (electronic energies, gas phase; ±0.8 kcal/mol)

C[SiH](O)/N=C\C1=CS/C1=N/O → C[SiH](O)/N=C\C(=C=NO)C=S (ring opening)

Start (Å)
C 1.97 1.83 -0.78
Si 0.14 2.01 -0.55
O -0.31 3.56 -0.25
N -0.31 1.08 0.83
C -0.56 -0.15 1.04
C -0.56 -1.23 0.05
C -0.27 -1.29 -1.28
S -0.58 -3.01 -1.54
C -0.90 -2.66 0.19
N -1.28 -3.50 1.06
O -1.43 -2.89 2.31
H 2.32 2.50 -1.57
H 2.24 0.81 -1.05
H 2.49 2.08 0.14
H -0.59 1.64 -1.78
H -0.32 3.82 0.67
H -0.80 -0.48 2.05
H 0.05 -0.57 -2.01
H -1.72 -3.62 2.86

Saddle point (Å), 31.1 kcal/mol above the start
C 1.85 1.88 -0.82
Si 0.01 2.03 -0.70
O -0.46 3.59 -0.52
N -0.54 1.18 0.70
C -0.80 -0.03 0.99
C -0.66 -1.20 0.13
C -0.26 -1.36 -1.21
S -0.65 -2.86 -1.81
C -0.97 -2.48 0.58
N -1.17 -3.39 1.37
O -0.49 -3.33 2.60
H 2.23 2.53 -1.61
H 2.16 0.86 -1.05
H 2.32 2.17 0.12
H -0.64 1.55 -1.94
H -0.70 3.84 0.37
H -1.17 -0.27 1.99
H 0.27 -0.62 -1.79
H -0.74 -4.17 3.01

Product (Å), 13.5 kcal/mol from the start
C 1.91 1.97 -0.88
Si 0.06 2.07 -0.83
O -0.49 3.60 -0.67
N -0.46 1.19 0.55
C -0.71 0.05 1.02
C -0.69 -1.26 0.32
C -0.39 -1.40 -1.10
S -0.22 -2.80 -1.90
C -0.96 -2.34 1.06
N -1.41 -3.27 1.70
O -0.51 -4.06 2.42
H 2.30 2.63 -1.65
H 2.24 0.95 -1.09
H 2.33 2.27 0.08
H -0.53 1.62 -2.11
H -0.54 3.94 0.22
H -0.97 -0.04 2.08
H -0.29 -0.46 -1.63
H -1.09 -4.73 2.81

Bond lengths, start to saddle to product (Å; atoms in order): S8-C9 1.80, 2.44, 3.08


C=CCN(OC)SCC → C=C/C=N\SCC.CO (loss of methanol)

Start (Å)
C -1.48 2.51 1.86
C -1.12 1.28 1.49
C 0.27 0.93 1.04
N 0.43 0.13 -0.17
O 0.29 0.90 -1.36
C -1.03 1.33 -1.66
S -0.45 -1.33 -0.19
C 0.80 -2.37 -0.97
C 2.01 -2.61 -0.09
H -0.79 3.34 1.81
H -2.48 2.72 2.22
H -1.83 0.47 1.55
H 0.86 1.83 0.89
H 0.75 0.34 1.82
H -0.97 1.73 -2.67
H -1.37 2.10 -0.98
H -1.72 0.49 -1.65
H 1.07 -1.89 -1.91
H 0.28 -3.30 -1.20
H 2.46 -1.65 0.19
H 1.73 -3.14 0.82
H 2.76 -3.20 -0.62

Saddle point (Å), 40.5 kcal/mol above the start
C -1.37 2.35 2.43
C -1.03 1.26 1.75
C 0.33 1.06 1.15
N 0.67 -0.14 0.49
O 0.59 1.50 -1.36
C -0.62 1.37 -1.97
S -0.50 -1.11 -0.02
C 0.49 -2.22 -1.04
C 1.65 -2.86 -0.28
H -0.68 3.16 2.59
H -2.37 2.46 2.84
H -1.76 0.47 1.60
H 0.45 1.74 0.19
H 1.14 1.34 1.82
H -0.64 1.73 -3.01
H -1.43 1.85 -1.41
H -0.90 0.28 -1.96
H 0.84 -1.63 -1.88
H -0.22 -2.96 -1.40
H 2.32 -2.09 0.08
H 1.29 -3.44 0.56
H 2.20 -3.52 -0.95

Product (Å), -37.6 kcal/mol from the start
C -1.76 1.77 3.30
C -1.54 0.82 2.40
C -0.47 0.94 1.42
N -0.15 0.10 0.50
O 1.64 0.89 -1.65
C 0.77 1.66 -2.45
S -1.03 -1.33 0.29
C -0.01 -2.06 -1.00
C 1.36 -2.48 -0.52
H -1.16 2.67 3.33
H -2.56 1.68 4.03
H -2.15 -0.07 2.37
H 1.14 0.61 -0.87
H 0.15 1.83 1.47
H 1.33 1.99 -3.32
H 0.40 2.54 -1.92
H -0.09 1.08 -2.80
H 0.05 -1.35 -1.82
H -0.60 -2.91 -1.34
H 1.92 -1.62 -0.16
H 1.28 -3.21 0.29
H 1.92 -2.92 -1.34

Bond lengths, start to saddle to product (Å; atoms in order): C3-H13 1.09, 1.18, 2.82; N4-O5 1.43, 2.47, 2.90; O5-H13 2.51, 1.57, 0.97